Calculated relative energies of isomers, kJ/mol (electronic energies, gas phase; best shapes found; machine-learned potential, ±2 kJ/mol)

isomer,energy
C=C(C)C1(Cl)CCCC1,0
CC(CCl)=C1CCCC1,0
C=CCC(=C)C(C)CCl,81

isomer,energy
CC(C)C1=C(O)CC=C1,0
C=C=C(C(C)=O)C(C)C,59
C=C=C(C(=C)O)C(C)C,113
C=CC1(C(C)C)CC1=O,132
C=C1/C(=C(/C)O)C1(C)C,157

isomer,energy
CO/N=C\C(=S)Cl,0
CS/C(Cl)=C\N=O,20
CSC1(Cl)C=NO1,26
CS[C@@]12ON1[C@@H]2Cl,130

isomer,energy
CCC(=N)CNC(=O)CCl,0
CCC1=NC(O)(CCl)NC1,26
CC/C(CN)=N/C(=O)CCl,54
CCC(=N)C/N=C(/O)CCl,72